Loss of water: 10 computed examples (gas phase, electronic energies; products apart; closed-shell steps only; ±0.6 kcal/mol)

(barrier, reaction energy; kcal/mol)
CC[C@H](O)C[C@@](C)(Br)CN>>C/C=C\CC(C)(Br)CN.O  69.8  13.0
C[C@]1(P)CC[C@H](O)C1>>CC1(P)C=CCC1.O  66.6  11.1
C[C@H](O)[C@H](S)CO>>C/C=C(\S)CO.O  70.5  11.9
OCON(O)C(F)S>>O.OCO/N=C(\F)S  58.4  -23.5
C=CS/C(=C(/C)F)N(O)OO>>C=CS/C(=N\OO)C(=C)F.O  42.5  -21.2
CC(O)(Br)B(O)S>>C=C(Br)B(O)S.O  75.4  15.6
CNC1(O)CC/C1=C(/C)Cl>>C=C(Cl)C1=C(NC)CC1.O  59.0  12.5
C=C(Cl)C(C)(O)Br>>C=C(Cl)C(=C)Br.O  79.1  17.0
C[C@]1(O)CC[C@@H](Cl)C1>>CC1=CC(Cl)CC1.O  65.6  10.1
CC[C@H]1C[C@H](OC)[C@@H]1C(=O)O>>CC[C@H]1C[C@H](OC)C1=C=O.O  80.4  38.3